Loss of formaldehyde: 6 computed examples (gas phase, no zero-point energy; products apart; closed-shell steps only; from a machine-learned potential)

(barrier, reaction energy; kcal/mol)
CCC(=N)/C=C(\O)SOC>>C=O.CCC(=N)CC(O)=S  43.3 ± 0.7  -2.2 ± 0.7
OCNC1(F)OCNO1>>C=O.NC1(F)OCNO1  51.1 ± 0.7  +17.6 ± 0.6
CCOC(C)=C=COC>>C#CC(C)OCC.C=O  54.7 ± 0.4  +19.1 ± 0.4
CCC(CN)C(=N)OC>>C=O.CCC(C=N)CN  87.9 ± 0.6  +27.1 ± 0.6
C=C(C)N(CCC)C(=C)OC>>C=CN(CCC)C(=C)C.C=O  92.4 ± 0.8  +11.1 ± 0.8
FC(F)(F)OCCl>>C=O.FC(F)(F)Cl  98.0 ± 0.5  +24.2 ± 0.5